Computed reactions and their energies (electronic energies, gas phase; products apart; ±3 kJ/mol)

CC(=O)CCC(=O)C(=O)CS
→ CC(=O)CCC1(O)SCC1=O: ΔE = 18 kJ/mol
→ CC(=O)CCC(=O)C1(O)CS1: ΔE = 15 kJ/mol
→ CC1(O)CC=C(C(=O)CS)O1: ΔE = 22 kJ/mol
→ C=S.CC(=O)CCC(O)=C=O: ΔE = 218 kJ/mol
→ C=C(O)CCC(=O)C(=O)CS: ΔE = 55 kJ/mol  ([1,3] hydrogen shift)
→ CC(=O)CCC(=O)/C(O)=C/S: ΔE = -8 kJ/mol  ([1,3] hydrogen shift)
→ CCC(=O)C(=O)CSC(C)=O: ΔE = -21 kJ/mol
→ C=S.CC(=O)CCC(=O)C=O: ΔE = 139 kJ/mol

* * *

CC(C)(C)CC(=O)C(=O)CCN
→ CC(C)(C)CC1(O)NCCC1=O: ΔE = -5 kJ/mol
→ CC(C)(C)C=C=O.NCCC=O: ΔE = 125 kJ/mol
→ CC(C)(C)CC=O.O=C1CCN1: ΔE = 67 kJ/mol

* * *

CC(C)=C(CF)C(C)Br
→ Br.C=C(C)/C(=C/C)CF: ΔE = 83 kJ/mol  (loss of hydrogen bromide)
→ Br.C=CC(CF)=C(C)C: ΔE = 88 kJ/mol  (loss of hydrogen bromide)
→ C=C(C(C)Br)C(C)(C)F: ΔE = -15 kJ/mol  ([1,3] shift of a group)
→ C/C(Br)=C(/CF)C(C)C: ΔE = 13 kJ/mol  ([1,3] hydrogen shift)